Lowest calculated barriers found (gas phase, electronic energies; reactants and products apart; from a machine-learned potential)

Reactions of N#CP1CC=C1Cl
* C=C/C(Cl)=P/C#N, activation energy 24.1 ± 0.5 kcal/mol, ΔE = +1.3 ± 0.5 kcal/mol
* C#N.ClC1=CC=P1, activation energy 71.4 ± 0.6 kcal/mol, ΔE = +54.8 ± 0.5 kcal/mol
* N#CP(Cl)C1=CC1, activation energy 74.5 ± 0.5 kcal/mol, ΔE = +19.8 ± 0.5 kcal/mol
* N#CP1C/C1=C/Cl, activation energy 99.1 ± 0.5 kcal/mol, ΔE = +11.3 ± 0.5 kcal/mol

Reactions of O[C@@H]1O[C@H]1N=C=S
* O=CC(O)N=C=S, activation energy 37.1 ± 0.5 kcal/mol, ΔE = -17.2 ± 0.5 kcal/mol
* OC1C=NC(=S)O1, activation energy 43.0 ± 0.5 kcal/mol, ΔE = -15.5 ± 0.5 kcal/mol
* O=C(O)/C=N\C=S, activation energy 45.0 ± 0.5 kcal/mol, ΔE = -17.9 ± 0.5 kcal/mol

Reactions of C=CC[C@@H](O)[C@]1(P(C)O)CO1
* C=CC.CP(O)C1(C=O)CO1, activation energy 48.0 ± 0.8 kcal/mol, ΔE = +14.6 ± 0.8 kcal/mol
* C=C/C=C/C1(P(C)O)CO1.O, activation energy 70.8 ± 0.8 kcal/mol, ΔE = +7.2 ± 0.8 kcal/mol
* C=CC[C@@H](O)[C@]1(CC)OP1O, activation energy 80.7 ± 0.8 kcal/mol, ΔE = -24.6 ± 0.8 kcal/mol

Reactions of CN1[C@@H](N)C[C@]1(N)F
* CN1C(=N)CC1N.F, activation energy 24.9 ± 0.6 kcal/mol, ΔE = +8.7 ± 0.6 kcal/mol
* CNC(N)CC(=N)F, activation energy 53.5 ± 0.6 kcal/mol, ΔE = -4.4 ± 0.6 kcal/mol
* CN(C=N)C(C)(N)F, activation energy 93.4 ± 0.6 kcal/mol, ΔE = -12.5 ± 0.6 kcal/mol

Reactions of NCCC1=CC(N)C1=O
* NC1[CH-]/C(=C/C[NH3+])C1=O, activation energy 54.7 ± 0.6 kcal/mol, ΔE = +38.1 ± 0.6 kcal/mol
* C=C1CC(N)C1=O.C=N, activation energy 54.8 ± 0.6 kcal/mol, ΔE = +24.8 ± 0.6 kcal/mol
* C=C(CCN)C(=O)C=N, activation energy 64.1 ± 0.6 kcal/mol, ΔE = -3.9 ± 0.6 kcal/mol
* NCC[C@@H]1C(=O)[C@H]2N[C@@H]12, activation energy 75.2 ± 0.6 kcal/mol, ΔE = +15.1 ± 0.6 kcal/mol
* N=CCC(=C=O)CCN, activation energy 78.3 ± 2.1 kcal/mol, ΔE = +1.3 ± 0.6 kcal/mol

Reactions of C=C(O)C(C)(CO)SS[SiH3]
* C/C(O)=C(/C)SS[SiH3].C=O, activation energy 39.4 ± 0.7 kcal/mol, ΔE = +16.3 ± 0.7 kcal/mol
* CC(=O)C(C)(CO)SS[SiH3], activation energy 60.3 ± 0.7 kcal/mol, ΔE = -12.2 ± 0.7 kcal/mol
* C=C(O)C(C)(C)SS[SiH2]O, activation energy 69.7 ± 0.7 kcal/mol, ΔE = -45.8 ± 0.7 kcal/mol
* C=C(C)SS[SiH3].C=C=O.O, activation energy 71.6 ± 0.7 kcal/mol, ΔE = +26.2 ± 0.7 kcal/mol
* C#CC(C)(CO)SS[SiH3].O, activation energy 79.7 ± 0.7 kcal/mol, ΔE = +30.8 ± 0.7 kcal/mol
* C[C@@]1(SS[SiH3])COC[C@H]1O, activation energy 87.7 ± 0.7 kcal/mol, ΔE = -3.8 ± 0.7 kcal/mol
* C=C(O)C(C)SS[SiH3].C=O, activation energy 99.1 ± 0.7 kcal/mol, ΔE = +18.9 ± 0.7 kcal/mol

Reactions of C=C(O)C(=C)Cl.C=CC(=O)CO
* C=CC(O)(CO)CC(=O)C(=C)Cl, activation energy 13.4 ± 0.8 kcal/mol, ΔE = -20.3 ± 0.8 kcal/mol
* C=C(Cl)C(=O)CC(C)C(=O)CO, activation energy 23.5 ± 0.8 kcal/mol, ΔE = -35.8 ± 0.8 kcal/mol
* C=C/C(=C/O)OC(C)(O)C(=C)Cl, activation energy 31.7 ± 0.9 kcal/mol, ΔE = -10.6 ± 0.8 kcal/mol
* C=C(O)C1(Cl)CC=C(CO)OC1, activation energy 33.2 ± 0.8 kcal/mol, ΔE = -23.3 ± 0.8 kcal/mol
* C=C/C(=C\O)OC(C)(Cl)C(=C)O, activation energy 43.7 ± 0.8 kcal/mol, ΔE = -3.0 ± 0.8 kcal/mol
* C=C=C(CO)OC(C)(O)C(=C)Cl, activation energy 48.6 ± 0.8 kcal/mol, ΔE = +9.6 ± 0.8 kcal/mol

Reactions of C=CC(=C)CN(C)CC
* CCN(C)CC1=CCC1, activation energy 45.4 ± 0.7 kcal/mol, ΔE = +9.4 ± 0.6 kcal/mol
* C/C=C1\CC(C)N(C)C1, activation energy 61.7 ± 0.7 kcal/mol, ΔE = -19.4 ± 0.6 kcal/mol
* C/C=C1/CC1N(C)CC, activation energy 64.9 ± 2.1 kcal/mol, ΔE = +17.7 ± 0.6 kcal/mol
* C=C.C=CC(=C)CNC, activation energy 68.8 ± 0.6 kcal/mol, ΔE = +22.4 ± 0.6 kcal/mol
* C=C1CN(C)[C@@H](C)[C@@H]1C, activation energy 90.4 ± 0.7 kcal/mol, ΔE = -19.2 ± 0.6 kcal/mol